Calculated barriers (gas phase, electronic energies; relative to separate molecules; closed-shell steps only; from a machine-learned potential)

Reactant: CC(N)C/C=C1/CCO1
Product: C=C.CC(N)CC=C=O
Barrier: 2.58 ± 0.03 eV

Reactant: CC(N)C/C=C1/CCO1
Product: C=CC1CCO1.C=CN
Barrier: 2.84 ± 0.03 eV

Reactant: CC(N)C/C=C1/CCO1
Product: C=C=CCC(C)N.C=O
Barrier: 3.38 ± 0.03 eV

Reactant: CC(N)C/C=C1/CCO1
Product: CC(N)CC=C=CCO
Barrier: 4.04 ± 0.03 eV

Reactant: C=C(C)C1(/N=C(\C)CC)CC1
Product: C=C(CC)/N=C(/CC)C(=C)C
Barrier: 2.43 ± 0.03 eV

Reactant: C=C(C)C1(/N=C(\C)CC)CC1
Product: C=CC(/N=C(\C)CC)C(=C)C
Barrier: 2.63 ± 0.04 eV

Reactant: C=C/C(SC)=C(\O)S
Product: C/C=C(/SC)C(=O)S
Barrier: 0.89 ± 0.02 eV

Reactant: C=C/C(SC)=C(\O)S
Product: C=CC(=C=O)SC.S
Barrier: 2.07 ± 0.02 eV

Reactant: C=C/C(SC)=C(\O)S
Product: CSC1=CCC1(O)S
Barrier: 2.11 ± 0.02 eV

Reactant: C=C/C(SC)=C(\O)S
Product: C/C=C(/SC)C(O)=S
Barrier: 2.24 ± 0.03 eV

Reactant: C=C/C(SC)=C(\O)S
Product: C/C=C(\SC)C(=O)S
Barrier: 2.27 ± 0.02 eV

Reactant: C=C/C(SC)=C(\O)S
Product: C.C=CC(=S)C(O)=S
Barrier: 2.34 ± 0.02 eV

Reactant: O=C(Cl)C1(F)CCO1
Product: C=C.O=C(F)C(=O)Cl
Barrier: 2.43 ± 0.03 eV

Reactant: O=C(Cl)C1(F)CCO1
Product: C=C(F)C(=O)Cl.C=O
Barrier: 2.74 ± 0.09 eV

Reactant: O=C(Cl)C1(F)CCO1
Product: O=CC[C@]1(F)O[C@H]1Cl
Barrier: 3.25 ± 0.02 eV

Reactant: O=C(Cl)C1(F)CCO1
Product: O=C1CCOC1(F)Cl
Barrier: 3.98 ± 0.02 eV

Reactant: O=C(Cl)C1(F)CCO1
Product: O=C(Cl)/C(F)=C\CO
Barrier: 4.12 ± 0.03 eV

Reactant: O=C(Cl)C1(F)CCO1
Product: O=C(Cl)/C(F)=C/CO
Barrier: 4.23 ± 0.02 eV

Reactant: C=CNC[Si-]=[NH2+]
Product: C=CN1C[SiH]1N
Barrier: 1.57 ± 0.02 eV

Reactant: C=CNC[Si-]=[NH2+]
Product: C/C=[NH+]\C=[Si-]\N
Barrier: 2.02 ± 0.02 eV

Reactant: C=CNC[Si-]=[NH2+]
Product: C/C=N/C[Si-]=[NH2+]
Barrier: 2.72 ± 0.02 eV

Reactant: C=CNC[Si-]=[NH2+]
Product: C=CNC.[NH+]#[Si-]
Barrier: 2.77 ± 0.02 eV

Reactant: C#CSCCC.[NH2+]=C(Br)C(=O)[O-]
Product: CCCSC1=COC(=O)C1(N)Br
Barrier: 0.87 ± 0.04 eV